Isomers, calculated energies in kcal/mol (gas phase, electronic energies; best shapes found)

Clc1ccon1  0.0
O=NC1(Cl)C=C1  70.6 ± 0.4
O=NC1=CC1Cl  78.7 ± 2.0

C[C@@]1(N)S[C@]1(O)CO  0.0
C=C(N)C(O)(S)CO  5.3 ± 0.6
C[C@@]1(N)O[C@@]1(S)CO  13.5 ± 0.6

CPC1NCNSS1  0.0
CPC(S)/N=C\NS  19.6 ± 0.6
CP/C=[N+](\[S-])CNS  27.8 ± 0.6
CPC1SN1CNS  36.0 ± 0.6
C/P=C/[NH+]([S-])CNS  45.1 ± 0.6
CPC=S=NCNS  49.2 ± 0.6

CN=C=C[C@@](C)(N)C[Si@@H](C)N  0.0
C/N=C1/C[C@](C)([C@H](N)[SiH2]C)N1  19.6 ± 0.8
C/N=C\[C@H]1[Si@@H](C)[C@@H](N)[C@]1(C)N  20.0 ± 0.8
CN=C=C[C@@](C)(N)[C@H](N)[SiH2]C  32.0 ± 0.8

CC1NCOCN1  0.0
C=NC(C)NCO  8.3 ± 0.5
C/C=N/COCN  9.7 ± 0.5
C=CNCOCN  13.4 ± 0.5

CN(S)/N=C\C(O)=C=N  0.0
C/N=N/C=C=C(S)NO  31.2 ± 0.6
CC(=C=C/N=N/S)NO  31.3 ± 0.6
CN(S)/N=C\C#CNO  48.0 ± 0.6
CN([S-])NC=C=C=[NH+]O  63.2 ± 0.6